Isomers, calculated energies in kJ/mol (gas phase, no zero-point energy; best shapes found; machine-learned potential)

isomer,energy
CC/C(C=S)=N/S,0
CC/C(C=S)=[NH+]/[S-],0
CCC1=CS[SH]=N1,59 ± 2

isomer,energy
CC(=O)CCC(C)/C=C/CP,0
C[C@]1(O)CC[C@@H](/C=C/CP)C1,1 ± 3
C=C1CC[C@H](C)C[C@H](CP)O1,17 ± 3
C=C(O)CC[C@H](C)C[C@H]1CP1,45 ± 3
C=C(O)CCC(C)/C=C/CP,54 ± 3

isomer,energy
Cc1c(N)cc(CBr)n1O,0
C=C1C=C(N)C(C)(Br)N1O,23 ± 3
C=C1C=C(N)C(C)(Br)[NH+]1[O-],123 ± 3
C=C(C=C=N)N(O)C(C)Br,146 ± 3

isomer,energy
COC(Br)C(C)(N)N,0
CC(N)(N)COCBr,1 ± 2
CC(N)([NH3+])[CH-]OCBr,244 ± 2